Calculated relative energies of isomers, kcal/mol (electronic energies, gas phase; best shapes found; from a machine-learned potential, ±0.6 kcal/mol)

isomer,energy
NC/C(Cl)=C\C(Br)=C=O,0.0
O[C@H]1C(Br)=C[C@]2(Cl)CN12,0.4
NCC(Cl)=C=C(Br)C=O,8.4
O=C/C(Br)=C\C1(Cl)CN1,9.1

---

isomer,energy
C/C(=C(/[O-])F)[NH+](C)N,0.0
CO/C(F)=C(/C)NN,2.8
COC(F)/C(C)=[NH+]/[NH-],5.9

---

isomer,energy
CC1(C)OC(O)=C(O)S1,0.0
CC(C)(O)SC(O)=C=O,7.4
CC(C)=[S+]/C(O)=C(\[O-])O,10.8
CC(C)(S)OC(O)=C=O,22.7

---

isomer,energy
C#CC1CBOC1,0.0
C#CC(=C)CBO,2.7
C=C1[C@@H]2CBO[C@H]12,6.0

---

isomer,energy
O=C1C[C@H]2CS[C@@H]1C2,0.0
CC1SCC=CC1=O,11.2
CC1SC=CC=C1O,16.7
CC1=C(O)C=CCS1,20.0
C=CCC(=O)C(C)=S,30.8
O[C@]12C=CCS[C@H]1C2,36.4
CC1=[S+]CCC=C1[O-],46.2

---

isomer,energy
CC1=C=C[Si](C)(C(C)=C=O)C1,0.0
C#C[C@]1(C)C[Si@]1(C)C(C)=C=O,3.1
C#CC(=C)C/[Si](C)=C(\C)C=O,13.8